[R]C#N with cyclopentadiene (addition): computed barriers for 11 substituents R (gas phase, electronic energies; relative to separate molecules; lowest routes found; ±3 kJ/mol)

R = carboxy: C1=CCC=C1.N#CC(=O)O → N=C(C(=O)O)C1C=CC=C1

barrier, reaction energy (kJ/mol)
4-chlorophenyl: 144, -31
H: 149, -37
cyclobutyl: 141, -21
silyl: 145, 19
cyclopropyl: 144, -30
trimethylsilyl: 148, 34
amino: 131, -77
hydroxy: 128, -119
4-pyridyl: 142, -35
carboxy: 130, -61
fluoro: 123, -147